Calculated reactions, lowest barriers found (electronic energies, gas phase; reactants and products apart; closed-shell steps only; machine-learned potential)

From COC[O+](CO)[B-](F)(F)F
- C=O.C[O+](CO)[B-](F)(F)F: ΔE +12.6 ± 0.7 kcal/mol   Ea = 78.8 ± 0.8 kcal/mol  (loss of formaldehyde)
- COCOC=O.FB(F)F.[H][H]: ΔE +25.1 ± 0.7 kcal/mol   Ea = 92.8 ± 0.7 kcal/mol
From C=NNC(C)C#CC(C)(C)O
- C/N=N/C(C)C#CC(C)(C)O: ΔE -1.3 ± 0.8 kcal/mol   Ea = 66.8 ± 0.8 kcal/mol  ([1,3] hydrogen shift)
- [CH]NNC(C)C#CC(C)(C)O: ΔE +41.0 ± 0.8 kcal/mol   Ea = 83.6 ± 0.8 kcal/mol  ([1,2] hydrogen shift)
- C=NN[C@H](C)/C=C1/C[C@]1(C)O: ΔE +3.6 ± 0.8 kcal/mol   Ea = 105.8 ± 0.8 kcal/mol
From C=CS/C=C(\C)C1OCO1
- C=CS/C=C(\C)C=O.C=O: ΔE -4.1 ± 0.7 kcal/mol   Ea = 31.8 ± 0.7 kcal/mol  (retro-[2+2] cycloaddition)
- C=C.C=C(C=S)C1OCO1: ΔE +23.8 ± 0.7 kcal/mol   Ea = 59.9 ± 0.7 kcal/mol  (loss of ethylene)
- C#C.CC(C=S)C1OCO1: ΔE +38.4 ± 0.7 kcal/mol   Ea = 63.6 ± 0.7 kcal/mol  (loss of acetylene)
From CSSC#CBr.C[C@H]1C[C@]1(C)N
- CSS[C][C@H](Br)C[C@H]1C[C@]1(C)N: ΔE -9.7 ± 0.9 kcal/mol   Ea = 50.4 ± 2.2 kcal/mol  (addition)
From C/C=C/C(C)(C)O
- C=C(C)/C=C/C.O: ΔE +11.0 ± 0.3 kcal/mol   Ea = 70.1 ± 0.3 kcal/mol  (loss of water)
- CCC1OC1(C)C: ΔE +9.1 ± 0.3 kcal/mol   Ea = 71.3 ± 0.3 kcal/mol
- CC=C=C(C)C.O: ΔE +25.1 ± 0.3 kcal/mol   Ea = 78.6 ± 0.3 kcal/mol  (loss of water)
- C.C/C=C/C(C)=O: ΔE +5.3 ± 0.3 kcal/mol   Ea = 85.3 ± 0.3 kcal/mol  (loss of methane)
From CSC(=O)NN.SC1N2ON12
- CSC(=O)SC1N2ON12.NN: ΔE +11.7 ± 0.8 kcal/mol   Ea = 31.9 ± 0.8 kcal/mol
- CS.NNC(=O)SC1N2ON12: ΔE +3.7 ± 0.8 kcal/mol   Ea = 47.6 ± 0.8 kcal/mol
From C=NC/C=C/C.CCONON
- C=NCCC(C)N(ON)OCC: ΔE -23.0 ± 0.8 kcal/mol   Ea = 52.5 ± 0.9 kcal/mol  (addition)
- C=NCC(CC)N(ON)OCC: ΔE -21.2 ± 0.8 kcal/mol   Ea = 57.8 ± 0.9 kcal/mol  (addition)
- C=NCC(CC)CCONON: ΔE -21.6 ± 0.8 kcal/mol   Ea = 92.8 ± 0.8 kcal/mol  (addition)
From O=C1CCOC(=S)N1
- O=C1CCOC(S)=N1: ΔE +14.1 ± 0.6 kcal/mol   Ea = 39.5 ± 0.6 kcal/mol  ([1,3] hydrogen shift)
- OC1=NC(=S)OCC1: ΔE +16.6 ± 0.6 kcal/mol   Ea = 48.8 ± 0.6 kcal/mol  ([1,3] hydrogen shift)
- OC1=CCOC(=S)N1: ΔE +20.8 ± 0.6 kcal/mol   Ea = 70.0 ± 0.6 kcal/mol  ([1,3] hydrogen shift)
- C=CC(=O)NC(=O)S: ΔE +10.8 ± 0.6 kcal/mol   Ea = 74.3 ± 0.7 kcal/mol
- N=C(S)OCC=C=O: ΔE +37.6 ± 0.6 kcal/mol   Ea = 80.5 ± 0.6 kcal/mol
- O=C(CCO)N=C=S: ΔE +14.6 ± 0.6 kcal/mol   Ea = 83.0 ± 0.6 kcal/mol
- NC(=S)OCC=C=O: ΔE +26.8 ± 0.6 kcal/mol   Ea = 84.1 ± 0.6 kcal/mol
- CCOC(=S)N=C=O: ΔE +15.0 ± 0.6 kcal/mol   Ea = 113.8 ± 0.6 kcal/mol
From CC1=C(N=O)CCC1
- C=C1CCC/C1=[NH+]\[O-]: ΔE -1.1 ± 0.6 kcal/mol   Ea = 41.7 ± 0.6 kcal/mol  ([1,4] hydrogen shift)
- C1CC2=NOCC2C1: ΔE -12.5 ± 0.6 kcal/mol   Ea = 64.8 ± 2.1 kcal/mol
- CC1=CCC/C1=N\O: ΔE -18.1 ± 0.6 kcal/mol   Ea = 74.8 ± 0.6 kcal/mol  ([1,5] hydrogen shift)
From CNCNC(C)(F)[SiH3]
- CNCNC(C)[SiH2]F: ΔE -41.1 ± 0.6 kcal/mol   Ea = 14.2 ± 0.6 kcal/mol
- CNCNC(C)=[SiH2].F: ΔE +31.3 ± 0.6 kcal/mol   Ea = 43.0 ± 0.6 kcal/mol  (loss of hydrogen fluoride)
- C=NC(C)(F)[SiH3].CN: ΔE +19.5 ± 0.6 kcal/mol   Ea = 49.6 ± 0.6 kcal/mol  (loss of methylamine)
- CC(F)NCN(C)[SiH3]: ΔE -16.0 ± 0.6 kcal/mol   Ea = 59.6 ± 0.6 kcal/mol
- C=NC.CC(N)(F)[SiH3]: ΔE +16.5 ± 0.6 kcal/mol   Ea = 67.8 ± 0.6 kcal/mol
From CCC(C)=C=C=C(C)F
- C=C(C#CC(C)F)CC: ΔE -5.9 ± 0.6 kcal/mol   Ea = 62.0 ± 0.6 kcal/mol  ([1,5] hydrogen shift)
- C=C(F)C#CC(C)CC: ΔE -5.1 ± 0.6 kcal/mol   Ea = 62.8 ± 0.6 kcal/mol  ([1,5] hydrogen shift)
From C=CSCBr.S=NC[C-]1C2O[S+]12
- BrCSCCS/N=C/[C-]1C2O[S+]12: ΔE -49.7 ± 2.2 kcal/mol   Ea = 9.4 ± 2.2 kcal/mol  (addition)
- CC(SCBr)S/N=C/[C-]1C2O[S+]12: ΔE -51.8 ± 2.2 kcal/mol   Ea = 10.3 ± 2.2 kcal/mol  (addition)
- S=N/C=C1/SOC1CCSCBr: ΔE -39.4 ± 2.2 kcal/mol   Ea = 27.4 ± 2.2 kcal/mol